Computed reactions, easiest found (gas phase, electronic energies; products apart; from a machine-learned potential, ±3 kJ/mol)

From C[C@@H](O)[C@](F)(C=O)CCl
1. CC=O.O/C=C(/F)CCl; reaction energy 113 kJ/mol, barrier 168 kJ/mol  (loss of acetaldehyde)
2. C=CO.O/C=C(/F)CCl; reaction energy 152 kJ/mol, barrier 255 kJ/mol
3. C/C(O)=C(/F)CCl.C=O; reaction energy 111 kJ/mol, barrier 258 kJ/mol  (loss of formaldehyde)
4. CC(O)/C(C=O)=C\Cl.F; reaction energy 53 kJ/mol, barrier 273 kJ/mol  (loss of hydrogen fluoride)
5. C/C(O)=C(\C=O)CCl.F; reaction energy 13 kJ/mol, barrier 301 kJ/mol  (loss of hydrogen fluoride)
6. C=CC(F)(C=O)CCl.O; reaction energy 69 kJ/mol, barrier 320 kJ/mol  (loss of water)
7. CC(O)C(=C=O)CCl.F; reaction energy 50 kJ/mol, barrier 322 kJ/mol  (loss of hydrogen fluoride)